Computed reactions and their energies (gas phase, electronic energies; relative to separate molecules; products apart, ions in contact; closed-shell steps only; ±0.6 kcal/mol)

CC1=C=C(C)[C@@H]2P[C@@H]2O1
1. CC#C/C(C)=C/PC=O; energy change -24 kcal/mol
2. C1=[PH]=C1.CC#CC(C)=O; energy change 15 kcal/mol  (retro-[4+3] cycloaddition)
3. CC1=C=C(C)C(P)=CO1; energy change -9 kcal/mol

C/C=C(/O)Br.N/N=C(/O)S
1. CC=C=O.N/[NH+]=C(/O)S.[Br-]; energy change -16 kcal/mol  (loss of bromide)
2. C[C@@H]([C@@H](O)Br)N(N)C(=O)S; energy change -37 kcal/mol  (addition)
3. C=C[C@@](O)(Br)[C@](O)(S)NN; energy change -10 kcal/mol  (addition)

COC1(OC)CC[SiH2]N1
1. CO.COC1=N[SiH2]CC1; energy change 10 kcal/mol  (loss of methanol)
2. CN[SiH2]CCC(=O)OC; energy change -12 kcal/mol
3. COC(=CC[SiH2]N)OC; energy change 17 kcal/mol
4. CCC(N=[SiH2])(OC)OC; energy change 43 kcal/mol
5. CC[SiH2]N=C(OC)OC; energy change 2 kcal/mol

PC1(Cl)SCPS1
1. Cl.P=C1SCPS1; energy change 6 kcal/mol  (loss of hydrogen chloride)
2. C=PSC(P)(S)Cl; energy change 22 kcal/mol
3. ClC1=[PH2]SPCS1; energy change 22 kcal/mol  ([1,2] shift of a group)
4. P=C(Cl)SPCS; energy change 18 kcal/mol
5. P=CSC(P)(S)Cl; energy change 34 kcal/mol

C=CC(O)C(=C)ON
1. C=C1ON[C@@H](C)[C@@H]1O; energy change -18 kcal/mol
2. C=CC(=O)C(C)ON; energy change -15 kcal/mol
3. C=C(ON)[C@@H]1O[C@H]1C; energy change 7 kcal/mol
4. NOC1CCC=C1O; energy change -23 kcal/mol
5. C#CON.C/C=C/O; energy change 48 kcal/mol

C=CC(F)(CC)CCCBr
1. C=C/C(=C/CCBr)CC.F; energy change 12 kcal/mol  (loss of hydrogen fluoride)
2. C=C/C(=C\CCBr)CC.F; energy change 13 kcal/mol  (loss of hydrogen fluoride)
3. Br.C=CCC(F)(C=C)CC; energy change 22 kcal/mol  (loss of hydrogen bromide)
4. C=C/C(=C/C)CCCBr.F; energy change 11 kcal/mol  (loss of hydrogen fluoride)
5. C/C=C(\F)CCCBr.C=C; energy change 25 kcal/mol  (loss of ethylene)
6. C/C=C(/F)CC.C=CCBr; energy change 25 kcal/mol
7. C=C=C(CC)CCCBr.F; energy change 25 kcal/mol  (loss of hydrogen fluoride)
8. C[C@@H]1CC[C@]1(F)CCCBr; energy change 0 kcal/mol
9. CC[C@@]1(F)CC[C@H](Br)[C@@H]1C; energy change -18 kcal/mol
10. CC[C@@]1(F)CC[C@H](CBr)C1; energy change -20 kcal/mol

C/C(S)=C(/F)SC(C)C
1. C=CC.CC(S)C(F)=S; energy change 20 kcal/mol  (loss of propene)

C/C=C(/C)COCN
1. C=C(C)CC.NC=O; energy change -12 kcal/mol
2. C/C=C(/C)CO.C=N; energy change 19 kcal/mol
3. C=CC(=C)C.NCO; energy change 12 kcal/mol

CC1NOC(C#N)=NC1=O
1. CC=N.N#CC(=O)N=C=O; energy change -23 kcal/mol  (retro-[4+2] cycloaddition)
2. C[C@@H]1N2OC(C#N)=N[C@@]12O; energy change 18 kcal/mol

CCC=C=CC(O)CCl
1. C#CCCC.O=CCCl; energy change 19 kcal/mol
2. C#CCC(O)CCl.C=C; energy change 28 kcal/mol  (loss of ethylene)
3. C=C(O)C=C=CCC.Cl; energy change 10 kcal/mol  (loss of hydrogen chloride)
4. CCC=C=C/C=C/Cl.O; energy change 11 kcal/mol  (loss of water)
5. C=C=CCC.O=CCCl; energy change 19 kcal/mol
6. CCC=C=CC=O.CCl; energy change 12 kcal/mol  (loss of chloromethane)

CC[C@@](C)(CN)[C@H](O)CN
1. CCC(C)(/C=C/N)CN.O; energy change 11 kcal/mol  (loss of water)
2. CCC(C)(C=O)CN.CN; energy change 15 kcal/mol  (loss of methylamine)
3. C=N.CC[C@H](C)[C@H](O)CN; energy change 24 kcal/mol
4. CC[C@@H]([C@H](O)CN)[C@@H](C)N; energy change 2 kcal/mol

C/C(F)=N\C#CC(N)F
1. C/C(F)=N\C#CC=N.F; energy change 12 kcal/mol  (loss of hydrogen fluoride)
2. CC(F)(F)N=C=C=CN; energy change -5 kcal/mol  ([1,5] shift of a group)
3. C=C(F)N=C=CC(N)F; energy change -2 kcal/mol  ([1,5] hydrogen shift)
4. C/C(F)=N\C1=[C-]C(F)[NH2+]1; energy change 48 kcal/mol  (ring closure (ring of 4))
5. CC(F)N=C=C=C(N)F; energy change 2 kcal/mol  ([1,5] hydrogen shift)